N=CCCl with 11 partners: lowest calculated barriers found (electronic energies, gas phase; reactants and products apart; machine-learned potential)

| partner | products | barrier (kJ/mol) | reaction energy (kJ/mol) |
|---|---|---|---|
| vinyl alcohol | NC(CCl)CC=O | 61 ± 2 | -128 ± 2 |
| cyclopentadiene | ClC[C@@H]1N[C@@H]2C=C[C@H]1C2 | 74 ± 3 | -77 ± 3 |
| 1,3-butadiene | ClCC1CC=CCN1 | 96 ± 2 | -145 ± 2 |
| pyrrole | N[C@@H](CCl)[C@H]1C=CN=C1 | 115 ± 3 | -15 ± 3 |
| hydrogen sulfide | NC(S)CCl | 117 ± 1 | -79 ± 1 |
| nitrone | CN([O-])C/[NH+]=C\CCl | 123 ± 9 | +69 ± 9 |
| formic acid | OC(O)N/C=C/Cl | 143 ± 2 | +4 ± 2 |
| hydrazine | NNC(N)CCl | 145 ± 2 | -95 ± 2 |
| hydrogen cyanide | N=CN/C=C/Cl | 173 ± 2 | -52 ± 2 |
| water | NC(O)CCl | 180 ± 1 | -68 ± 2 |
| silane | C=CN[SiH3].Cl | 186 ± 2 | -106 ± 1 |